Computed reactions, easiest found (electronic energies, gas phase; products apart, ions in contact; closed-shell steps only)

# COc1ccc(C([O-])F)cc1

| product | barrier (kcal/mol) | reaction energy (kcal/mol) |
|---|---|---|
| COc1ccc(C=O)cc1.[F-] | 3.6 ± 0.8 | -2.3 ± 0.8 |
| COc1ccc(F)cc1.[CH-]=O | 72.3 ± 0.8 | +54.7 ± 0.8 |

# CCN1O[C@H](Cl)[C@](C)(N)[C@@H]1N

| product | barrier (kcal/mol) | reaction energy (kcal/mol) |
|---|---|---|
| C/C=N/[C@@H](N)[C@@](C)(N)[C@H](O)Cl | 51.2 ± 0.8 | -31.2 ± 0.8 |

# COC/C=N\C(=O)Cl

| product | barrier (kcal/mol) | reaction energy (kcal/mol) |
|---|---|---|
| CO/C=C/N=C=O.Cl | 35.6 ± 0.6 | +4.0 ± 0.6 |
| CO/C=C/N=C(\O)Cl | 37.9 ± 0.6 | +10.3 ± 0.6 |

# C#CC(O)(COC)NC

| product | barrier (kcal/mol) | reaction energy (kcal/mol) |
|---|---|---|
| C#CC(=O)COC.CN | 37.2 ± 0.6 | +13.0 ± 0.6 |
| C#C.CNC(=O)COC | 44.8 ± 0.6 | -5.7 ± 0.6 |
| C#C/C(COC)=N\C.O | 50.6 ± 0.6 | +8.8 ± 0.6 |
| C#C/C(=C/OC)NC.O | 51.4 ± 0.6 | +8.6 ± 0.6 |
| C#C/C(COC)=N/C.O | 56.7 ± 0.6 | +12.5 ± 0.6 |
| C=C1OC1(COC)NC | 75.7 ± 0.7 | 0.0 ± 0.6 |

# C=C1OC[C@H](N)[C@@H]1C

| product | barrier (kcal/mol) | reaction energy (kcal/mol) |
|---|---|---|
| C/C=C(\C)OCC=N | 58.3 ± 0.6 | +15.3 ± 0.6 |
| C=C1OC=CC1C.N | 73.5 ± 0.6 | +14.0 ± 0.6 |
| C=C=C(C)C(N)CO | 87.7 ± 0.6 | +24.8 ± 0.6 |
| C[C@@H]1C(=O)CC[C@@H]1N | 89.5 ± 2.1 | -19.6 ± 0.6 |

# CCOC(C)C(=O)O

| product | barrier (kcal/mol) | reaction energy (kcal/mol) |
|---|---|---|
| CC=C(O)O.CC=O | 67.9 ± 0.4 | +29.5 ± 0.3 |
| C=C.CC(O)C(=O)O | 71.2 ± 0.3 | +16.2 ± 0.3 |
| CCOCC.O=C=O | 77.9 ± 0.3 | -5.2 ± 0.3 |
| CC1OCCC1=O.O | 80.6 ± 0.3 | +14.3 ± 0.3 |
| CC1OCCC1(O)O | 85.3 ± 0.3 | +8.0 ± 0.3 |
| CC.CC(=O)C(=O)O | 87.3 ± 0.3 | +2.7 ± 0.3 |
| CCOC1CC1(O)O | 90.9 ± 0.3 | +38.8 ± 0.3 |
| C[C@H]1O[C@@H](C)C1(O)O | 91.3 ± 0.3 | +20.9 ± 0.3 |

# CCC1=C(C)NCC1=O

| product | barrier (kcal/mol) | reaction energy (kcal/mol) |
|---|---|---|
| CCc1c(O)c[nH]c1C | 71.8 ± 0.7 | +4.4 ± 0.6 |
| CC1NCC(=O)C12CC2 | 91.4 ± 2.1 | +20.4 ± 0.6 |
| CCC(=C=O)/C(C)=N\C | 96.1 ± 0.7 | +29.2 ± 0.6 |
| CCC1=C(C)N2CC12O | 104.3 ± 0.7 | +62.7 ± 0.6 |

# C=CN(C=C)N(C)CC

| product | barrier (kcal/mol) | reaction energy (kcal/mol) |
|---|---|---|
| C=C/N=C/C.C=NCC | 44.7 ± 0.7 | -8.5 ± 0.6 |
| C/C=N/C.C=C/N=C\C | 46.3 ± 0.7 | -8.9 ± 0.6 |
| C=C/N=C\C.C=NCC | 46.6 ± 0.7 | -4.9 ± 0.6 |
| CCN(C)N1[C@H]2CC[C@H]21 | 71.4 ± 0.7 | +15.8 ± 0.6 |
| CCN(C)N1C=CCC1 | 120.0 ± 0.6 | -13.3 ± 0.6 |

# CCC(=C=C(N)C=S)OC

| product | barrier (kcal/mol) | reaction energy (kcal/mol) |
|---|---|---|
| CC/C(=C\C(=N)C=S)OC | 55.6 ± 0.7 | -11.9 ± 0.7 |
| CC/C(=C/C(=N)C=S)OC | 60.0 ± 0.7 | -8.8 ± 0.7 |
| C=O.CCC#CC(N)C=S | 61.5 ± 0.7 | +26.4 ± 0.7 |
| CCC(=O)/C(C)=C(/N)C=S | 65.0 ± 0.7 | -36.2 ± 0.7 |
| CCC(=C=C([NH3+])[C-]=S)OC | 72.3 ± 0.7 | +61.3 ± 0.7 |
| C=C.COC#CC(N)C=S | 76.5 ± 0.7 | +52.5 ± 0.7 |

# CC[C@]12C[C@H]1N2C=O

| product | barrier (kcal/mol) | reaction energy (kcal/mol) |
|---|---|---|
| C=C(/C=N/C=O)CC | 25.9 ± 0.6 | -40.5 ± 0.6 |
| C=C/C(CC)=N\C=O | 30.5 ± 0.6 | -40.2 ± 0.6 |
| CCC1=NCC1.[C-]#[O+] | 55.5 ± 0.6 | -27.5 ± 0.6 |

# CCC#C[C@H]1B[C@H](P)[SiH2]C1

| product | barrier (kcal/mol) | reaction energy (kcal/mol) |
|---|---|---|
| CCC1=C=CC[SiH2]C1BP | 54.8 ± 0.7 | +13.3 ± 0.7 |
| CC[C@H]1C2=CC[Si@H]1[C@@H](P)B2 | 55.8 ± 0.7 | +2.9 ± 0.7 |
| BC(P)[SiH2]CC=C=C=CC | 69.1 ± 0.7 | +31.6 ± 0.7 |
| CCC#CC(BC=P)C[SiH3] | 69.4 ± 0.7 | +27.7 ± 0.7 |

# C[C@H](F)[C@]1(C)CSC(Cl)=C=N1

| product | barrier (kcal/mol) | reaction energy (kcal/mol) |
|---|---|---|
| C=C(C)C(C)F.N#CC(=S)Cl | 18.5 ± 0.8 | -5.6 ± 0.8 |
| C/C(=N\C#CCl)C(C)F.C=S | 47.0 ± 0.8 | +35.4 ± 0.8 |
| C=CC1(C)CSC(Cl)=C=N1.F | 62.1 ± 0.8 | +17.5 ± 0.8 |